Easiest reactions found, calculated (electronic energies, gas phase; machine-learned potential, ±1.9 kJ/mol)

reaction, barrier, reaction energy (kJ/mol)
C/C=C\C/C(O)=C(C)\C=C/C>>C=C/C=C(/C)C(O)C/C=C\C,170,9